[3,3] sigmatropic shift, calculated (gas phase, electronic energies; closed-shell steps only; machine-learned potential, ±0.7 kcal/mol)

(barrier; kcal/mol)
- C=C(C)[C@@H]1C[C@@H]1C(=C)F → CC1=CCC=C(F)CC1: 22
- C=C=CO/C(C)=C(\C)N → C#CCC(C)(N)C(C)=O: 29
- C=CSC1=CC1SC=O → C=CSC1=CC1OC=S: 29
- C/C=C/C1CC=C2CN21 → C[C@H]1C=CC[C@H]1C1=NC1: 30
- C=C=CC(C)C(F)=S → C#CCS/C(F)=C\C: 35
- COC=C=C(C)C(=O)N=C=O → CO/C=C(\OC#N)C(C)=C=O: 56